Lowest calculated barriers found (electronic energies, gas phase; reactants and products apart; closed-shell steps only)

reaction, reaction energy, barrier (kcal/mol)
CC1SCOC1(C)C >> C=C(C)C(C)SCO  14.3 ± 0.6  64.5 ± 0.6
CC1SCOC1(C)C >> CC(C)=C(C)SCO  12.5 ± 0.6  74.1 ± 0.6
CC1SCOC1(C)C >> COC(C)(C)C(C)=S  17.5 ± 0.6  77.0 ± 0.6
CC1SCOC1(C)C >> CC1(C)CCSCO1  1.0 ± 0.6  91.9 ± 0.6
CNC(N)=C=C(C)CO >> C/N=C(N)/C=C(\C)CO  -23.1 ± 0.7  38.8 ± 0.6
CNC(N)=C=C(C)CO >> C[NH2+]C([NH-])=C=C(C)CO  34.5 ± 0.6  51.8 ± 0.6
CNC(N)=C=C(C)CO >> C[N-]C([NH3+])=C=C(C)CO  41.2 ± 0.7  53.2 ± 0.6
CNC(N)=C=C(C)CO >> C=O.CC=C=C(N)NC  20.9 ± 0.6  89.1 ± 0.6
CC[C@@H](/C(N)=C/N)[C@@H](C)O >> CC[C@H]1[C@@H](N)[C@H](N)O[C@@H]1C  -8.2 ± 0.7  62.7 ± 0.7
CC[C@@H](/C(N)=C/N)[C@@H](C)O >> C=CC(CC)/C(N)=C/N.O  15.2 ± 0.7  69.5 ± 0.7
CC[C@@H](/C(N)=C/N)[C@@H](C)O >> C.CCC(C=O)/C(N)=C/N  12.5 ± 0.7  91.5 ± 0.7
CC[C@@H](/C(N)=C/N)[C@@H](C)O >> CC=O.CCC/C(N)=C/N  14.5 ± 0.7  94.7 ± 0.7
C/C=C(/C)C(O)N(C)OC >> CC[C@@]1(C)O[C@@H]1N(C)OC  9.2 ± 0.7  72.7 ± 0.7
C/C=C(/C)C(O)N(C)OC >> CC[C@@]1(C)CN(OC)[C@@H]1O  -0.8 ± 0.7  95.1 ± 0.7
C/C=C(/C)C(O)N(C)OC >> CON1C[C@@H](C)[C@@H](C)[C@@H]1O  -16.1 ± 0.7  108.2 ± 0.7
BNOC(F)=C=C >> B=N.C=CC(=O)F  -66.6 ± 0.5  20.6 ± 0.6
BNOC(F)=C=C >> C=C(BN)C(=O)F  -107.3 ± 0.5  46.2 ± 0.5
N#CN=S.O=C1CCC1 >> C1=NSOC2(CCC2)N=1  -2.6 ± 2.1  7.1 ± 2.1
N#CN=S.O=C1CCC1 >> N#CNSOC1=CCC1  -15.8 ± 2.1  16.8 ± 2.1
N#CN=S.O=C1CCC1 >> N#C/N=[SH]/C1CCC1=O  -14.8 ± 2.1  27.5 ± 2.1
N#CN=S.O=C1CCC1 >> N#CNSC1CCC1=O  -42.7 ± 2.1  52.3 ± 2.1
N#CN=S.O=C1CCC1 >> O=C1CCCC(N=S)=N1  -44.6 ± 2.1  53.3 ± 2.1
CC[C@@]1(Br)[C@H](C)[C@]1(C)S >> Br.C/C=C(/CC)C(C)=S  7.3 ± 0.7  33.4 ± 0.6
CC[C@@]1(Br)[C@H](C)[C@]1(C)S >> CC[C@@H](Br)[C@H](C)C(C)=S  -12.4 ± 0.6  56.2 ± 0.6
C=C([O-])SC >> [CH2-]SC(C)=O  20.9 ± 0.3  35.0 ± 0.3
C=C([O-])SC >> C=C([S-])OC  5.9 ± 0.3  61.2 ± 0.4
C=C([O-])SC >> CCC(=O)[S-]  -28.2 ± 0.3  64.5 ± 2.0
C=C([O-])SC >> C=C(O)C[S-]  -7.9 ± 0.4  66.8 ± 0.3
C=C([O-])SC >> [CH-]=C(O)SC  46.3 ± 0.3  66.8 ± 0.4
C=C([O-])SC >> C=COC[S-]  11.0 ± 0.3  96.8 ± 0.4